Calculated reaction energies (gas phase, no zero-point energy; products apart; closed-shell steps only; ±0.6 kcal/mol)

reaction, reaction energy (kcal/mol)
CC1OC(=C=S)CS1 -> C=CSCC(=O)C=S | -5.3
CC1OC(=C=S)CS1 -> C=C([O-])C#[S+].CC=S | +52.7
CC1OC(=C=S)CS1 -> C=CSCC(O)=C=S | +11.1
CC1OC(=C=S)CS1 -> CC(=O)SCC#CS | -2.7
CC1OC(=C=S)CS1 -> CC(=S)OC(C)=C=S | +1.6
C[C@H]1CC=C[C@H]1CN -> C=N.CC1C=CCC1 | +22.5
CCOC/C(Cl)=C(\C)BS -> C=C(Cl)C(C)BS.CC=O | +3.7
CCOC/C(Cl)=C(\C)BS -> C=C(Cl)C(=C)BS.CCO | +12.9
CCOC/C(Cl)=C(\C)BS -> C/C(BS)=C(/Cl)C=O.CC | +3.6
CC=C=C(C=O)OCN -> C/C=C\C(=O)C=O.C=N | -0.1
CC=C=C(C=O)OCN -> CC#C/C(=C\O)OCN | +7.4
CC=C=C(C=O)OCN -> C=CC1=C(OCN)C1O | +24.7
CC=C=C(C=O)OCN -> CC1C=C(C=O)OCN1 | -28.7
C=CC(C)C(C)(C)CCO -> C/C=C/C.CC(C)=CCO | +18.0
C=CC(C)C(C)(C)CCO -> C/C=C/C.C=C(C)CCO | +17.4
C=CC(C)C(C)(C)CCO -> C/C=C\C.CC(C)=CCO | +19.1
C=CC(C)C(C)(C)CCO -> C=CC(C)C(C)(C)C=C.O | +10.8
C=CC(C)C(C)(C)CCO -> CC1CCOCCC1(C)C | -9.4
C=CC(C)C(C)(C)CCO -> C=CC(C)C(C)(C)C.C=O | +16.9
C=CCCC(C)(C)NC -> C=CCC=C(C)C.CN | +17.8
C=CCCC(C)(C)NC -> C=C.C=CC(C)(C)NC | +25.6
C=CCCC(C)(C)NC -> CC1(C)CCCCCN1 | -18.9
C=CCCC(C)(C)NC -> C.C=CCC/C(C)=N\C | +12.6
C=CCCC(C)(C)NC -> C=CCCC(C)CNC | +2.8